Computed barriers and reaction energies (electronic energies, gas phase; relative to separate molecules; machine-learned potential, ±0.8 kcal/mol)

C[SiH2]O[CH:2]=[CH2:1].NC(=O)C(=[CH2:3])[NH2:4] → C[SiH2]O[CH:2]([CH3:1])[CH2:3]C(C(N)=O)=[NH:4] (addition): broken N4-H5; formed C1-H5, C2-C3; activation energy 32.8 kcal/mol; ΔE = -27.7 kcal/mol

C=C(C(N)=O)[NH2:3].C[SiH2]O[CH:2]=[CH2:1] → C=C(C(N)=O)[NH:3][CH:2](O[SiH2]C)[CH3:1] (addition): broken N3-H4; formed C1-H4, C2-N3; activation energy 56.3 kcal/mol; ΔE = -23.4 kcal/mol

C=C(C(N)=O)[NH2:3].C[SiH2]O[CH:2]=[CH2:1] → C=C(C(N)=O)[NH:3][CH2:1][CH2:2]O[SiH2]C (addition): broken N3-H4; formed C1-N3, C2-H4; activation energy 63.5 kcal/mol; ΔE = -15.4 kcal/mol

C=C(N)C(=O)[NH2:3].C[SiH2]O[CH:2]=[CH2:1] → C=C(N)C(=O)[NH:3][CH2:1][CH2:2]O[SiH2]C (addition): broken N3-H4; formed C1-N3, C2-H4; activation energy 78.5 kcal/mol; ΔE = -17.1 kcal/mol